Loss of isocyanic acid: 7 computed examples (gas phase, electronic energies; products apart; closed-shell steps only; ±3 kJ/mol)

reaction energy in kJ/mol
C=C1PCC1(C)OC#N | C=C1PC=C1C.N=C=O | -23
C=C1PCC1(C)OC#N | C=C1CPC1=C.N=C=O | -11
C=C(CCC)SC(=N)O | CCCC(C)=S.N=C=O | -6
C=C(CCC)SC(=N)O | C=C(S)CCC.N=C=O | 11
CC/C=C/C(C)C(N)=O | C/C=C\CCC.N=C=O | 76
CC/C=C/C(C)C(N)=O | CC/C=C/CC.N=C=O | 73
CNC(C)(CN=N)C(N)=O | CNC(C)CN=N.N=C=O | 77